Calculated reaction path (electronic energies, gas phase; machine-learned potential, ±0.6 kcal/mol)

C=CC(O)NC(C)=O → C=CC(O)/N=C(\C)O ([1,3] hydrogen shift)

17
reactant, positions in Å
C 0.8 -0.8 -2.5
C -0.3 -0.3 -1.9
C -0.5 -0.4 -0.5
O -1.7 -1.2 -0.3
N -0.6 0.9 0.1
C -0.1 1.3 1.3
C 0.8 0.3 2.1
O -0.3 2.4 1.7
H 1.6 -1.3 -2.0
H 1.0 -0.7 -3.6
H -1.1 0.1 -2.5
H 0.4 -0.9 0.0
H -1.9 -1.1 0.7
H -1.1 1.6 -0.3
H 1.7 0.1 1.6
H 0.3 -0.6 2.3
H 1.0 0.8 3.1

17
transition state, 43.3 kcal/mol above the reactant
C 0.5 -1.0 -2.6
C -0.5 -0.5 -1.9
C -0.6 -0.5 -0.4
O -1.8 -1.1 -0.1
N -0.5 0.8 0.1
C 0.2 1.2 1.2
C 1.0 0.4 2.1
O 0.0 2.5 1.3
H 1.3 -1.5 -2.2
H 0.5 -0.9 -3.7
H -1.3 0.0 -2.4
H 0.3 -1.1 -0.1
H -2.0 -0.9 0.8
H -0.7 2.1 0.2
H 2.0 0.9 2.2
H 1.1 -0.6 1.8
H 0.5 0.5 3.1

17
product, 9.4 kcal/mol relative to the reactant
C 0.8 -1.2 -1.9
C -0.3 -0.6 -1.6
C -0.9 -0.7 -0.2
O -2.2 -1.3 -0.3
N -1.0 0.6 0.4
C -0.1 1.1 1.0
C 1.3 0.6 1.3
O -0.2 2.3 1.6
H 1.4 -1.9 -1.3
H 1.3 -1.1 -2.9
H -0.8 0.1 -2.2
H -0.3 -1.4 0.4
H -2.8 -0.6 -0.3
H -1.1 2.6 1.4
H 2.0 1.0 0.5
H 1.4 -0.5 1.2
H 1.7 0.9 2.2

Changing bonds at start, saddle and product (Å; atoms numbered as listed): N5–H14 1.01, 1.33, 2.24; O8–H14 2.41, 1.32, 0.96


NCC(O)/C=C/C(N)=O → N=C(O)/C=C/C(O)CN ([1,3] hydrogen shift)

19
reactant, positions in Å
C 1.3 0.3 -0.2
C -0.0 0.5 -0.1
C -0.8 0.1 1.1
O -1.7 1.2 1.4
C 2.0 0.7 -1.4
N 3.3 0.5 -1.4
O 1.4 1.1 -2.4
C -1.6 -1.2 0.9
N -2.5 -1.2 -0.3
H 1.9 -0.1 0.6
H -0.6 1.0 -0.9
H -0.2 -0.1 2.0
H -2.2 0.9 2.2
H 3.9 0.8 -2.2
H 3.8 0.2 -0.6
H -0.9 -2.0 0.7
H -2.2 -1.4 1.8
H -3.1 -0.3 -0.2
H -2.0 -1.1 -1.1

19
transition state, 45.1 kcal/mol above the reactant
C 1.3 0.3 -0.0
C 0.0 0.5 -0.0
C -0.9 0.1 1.1
O -1.7 1.2 1.4
C 2.1 0.6 -1.2
N 3.4 0.5 -1.4
O 1.7 1.1 -2.3
C -1.7 -1.2 0.8
N -2.5 -1.1 -0.3
H 1.9 -0.2 0.8
H -0.4 0.9 -0.9
H -0.2 -0.1 2.0
H -2.3 1.0 2.1
H 3.0 1.0 -2.5
H 4.1 0.2 -0.7
H -1.0 -2.0 0.7
H -2.3 -1.4 1.7
H -3.1 -0.3 -0.3
H -2.0 -1.1 -1.2

19
product, 10.5 kcal/mol relative to the reactant
C 1.4 0.3 -0.0
C 0.1 0.5 -0.0
C -0.8 0.1 1.1
O -1.7 1.2 1.3
C 2.3 0.6 -1.1
N 3.6 0.4 -1.2
O 1.6 1.1 -2.2
C -1.6 -1.2 0.8
N -2.5 -1.1 -0.4
H 1.9 -0.2 0.9
H -0.4 0.9 -0.9
H -0.2 -0.1 2.0
H -2.2 1.0 2.1
H 2.3 1.2 -2.9
H 3.9 0.1 -0.3
H -0.9 -2.0 0.7
H -2.2 -1.4 1.7
H -3.0 -0.3 -0.3
H -1.9 -1.1 -1.2

Changing bonds at start, saddle and product (Å; atoms numbered as listed): N6–H14 1.00, 1.31, 2.24; O7–H14 2.49, 1.32, 0.96


CC(=O)O/C=C\CO → CC(=O)OC/C=C\O

16
reactant, positions in Å
C 0.3 -0.4 1.6
C -0.9 0.2 1.6
C -1.7 0.6 0.5
O -1.6 -0.2 -0.7
O 1.0 -0.8 0.4
C 1.2 0.2 -0.5
C 1.8 -0.4 -1.7
O 1.0 1.4 -0.3
H 0.8 -0.8 2.5
H -1.3 0.3 2.6
H -1.4 1.6 0.2
H -2.8 0.7 0.8
H -1.7 -1.1 -0.4
H 2.5 -1.1 -1.5
H 0.9 -0.8 -2.3
H 2.2 0.4 -2.3

16
transition state, 43.6 kcal/mol above the reactant
C 0.1 -0.8 1.7
C -0.8 0.2 1.7
C -1.4 0.8 0.5
O -0.9 0.1 -0.7
O 0.6 -1.3 0.5
C 0.8 0.4 -0.7
C 1.3 -0.4 -1.9
O 1.2 1.3 -0.1
H 0.5 -1.2 2.5
H -1.1 0.5 2.7
H -1.1 1.9 0.4
H -2.5 0.7 0.5
H -0.6 -0.8 -0.3
H 2.4 -0.5 -1.7
H 0.8 -1.3 -2.0
H 1.2 0.3 -2.7

16
product, -7.4 kcal/mol relative to the reactant
C -0.1 -1.3 1.9
C -0.6 0.0 1.8
C -1.2 0.5 0.5
O -0.5 0.1 -0.6
O -0.2 -2.2 0.9
C 0.6 0.9 -0.9
C 1.3 0.3 -2.1
O 0.9 1.8 -0.3
H 0.3 -1.6 2.8
H -0.5 0.7 2.6
H -1.3 1.6 0.6
H -2.2 0.1 0.4
H -0.4 -1.8 0.1
H 2.4 0.3 -1.9
H 1.0 -0.7 -2.4
H 1.1 1.0 -3.0

Bond lengths, start to saddle to product (Å; atoms in order): O4–H13 0.96, 1.05, 2.04; O5–C6 1.37, 2.01, 3.67; O4–C6 2.82, 1.71, 1.35; O5–H13 2.91, 1.45, 0.96